Isomers by computed energy, kcal/mol (gas phase, no zero-point energy; best shapes found)

C=C(C)CC(=O)O < C=C(C)COC=O < CC1=CC(O)OC1 < CC1(O)C=COC1 < C/C(=C/C=O)CO < C[C@@H]1CO[C@H]2O[C@H]21 < C=C(C)[C@@H]1O[C@H]1O
0.0, 14.7 ± 0.3, 18.4 ± 0.3, 21.6 ± 0.3, 23.3 ± 0.3, 33.2 ± 0.3, 40.1 ± 0.3

C=C(CC=O)C(C)=O < CC(=O)/C(C)=C\C=O < C=C1C=COC1(C)O < C=C(/C=C\O)C(C)=O < C=C(O)C(=C)CC=O < C=C(O)C(=C)/C=C\O < CC1(O)C/C1=C/C=O
0.0, 0.6 ± 0.3, 1.3 ± 0.3, 1.5 ± 0.3, 11.0 ± 0.3, 16.9 ± 0.3, 30.1 ± 0.3

CC(=N)C/C=C1\CSSS1 < CC1(N)C/C1=C1\CSSS1 < C=C(C(C)=[NH2+])C(=S)CS[S-] < C=C1C(CS[S-])=[S+]C1(C)N < CC1(N)C/C1=C(\C=S)SS
0.0, 21.9 ± 0.7, 25.2 ± 0.7, 27.3 ± 0.7, 37.1 ± 0.7

O=C1CCC(=C=S)C1 < O=CC1=C(C=S)CC1 < S=C1OCC2=C1CC2 < O=CC1CCC1=C=S < OCC1=CCC1=C=S < S=CC1=CCC12CO2 < S=C=C1CCC12CO2
0.0, 20.7 ± 0.6, 23.4 ± 0.6, 27.0 ± 0.6, 39.6 ± 0.6, 45.7 ± 0.6, 47.5 ± 0.6

C#CC(=N)CC=O < C=C=C1C=CON1 < C#C/C(C=C)=[NH+]/[O-] < C#CC1=CCON1
0.0, 33.6 ± 0.5, 38.2 ± 0.5, 39.1 ± 0.5

C/N=N/CC(=C=O)CO < C=NNCC(=C=O)CO < CN1NCC(=C=O)CO1 < C/N=[NH+]/CC1=C([O-])OC1 < C/N=[NH+]\CC(=C=O)C[O-]
0.0, 1.4 ± 0.6, 22.5 ± 0.6, 31.2 ± 0.6, 50.6 ± 0.7

C[C@@H]1CB2SC(F)=C[C@@H]2C1 < C=CCB1SC(F)=CC1C < C=CC[BH-]1[S+]=C(F)C=C1C < C[C@@]12B3CCC[C@@H]1[C@]2(F)S3
0.0, 11.2 ± 0.7, 26.2 ± 0.7, 31.4 ± 0.7

CC1=C(O)CC=C(O)B1 < CC1=C(O)CCC(=O)B1 < CC1BC(=O)CCC1=O < CCC(=O)BC(C)=C=O < CC1=[BH-]C(=[OH+])CCC1=O < B/C(C)=C(/O)CC=C=O
0.0, 1.4 ± 0.6, 5.4 ± 0.6, 8.3 ± 0.6, 12.4 ± 0.6, 31.1 ± 0.6

CC(Br)C#CC=C=O < CC(Br)C#CC#CO < OC=C=C=C1CC1Br
0.0, 27.8 ± 0.6, 36.0 ± 0.6

O=C1CC2=C1CSCC2 < C=C1CCSCC1=C=O < C=C(C=O)C(=C)CC=S < C=CC(=C)C(=C=O)CS < C#CCCSCC#CO
0.0, 3.5 ± 0.6, 20.5 ± 0.7, 20.7 ± 0.6, 69.3 ± 0.6